Loss of water, calculated barrier and reaction energy (gas phase, no zero-point energy; products apart; closed-shell steps only; machine-learned potential, ±0.6 kcal/mol)

(barrier, reaction energy; kcal/mol)
N/N=C1/[C@@H](O)N[C@](Cl)(Br)[C@H]1F>>N/N=C1/C=N[C@](Cl)(Br)[C@H]1F.O  55.2  11.3
CC[Si](C)(O)NC>>C/C=[Si](\C)NC.O  79.8  77.8
CCB(O)C(O)CO>>CCB(O)/C=C/O.O  74.5  3.2
CN(C)C(=C=CS)N(C)O>>C=NC(=C=CS)N(C)C.O  65.8  -22.0
C/C=C(/CO)PC>>C=CC(=C)PC.O  82.8  10.3
CCSN(CC)C(N)(O)O>>CCSN(CC)C(N)=O.O  29.1  -11.8
C=CNCNO>>C=C/N=C/N.O  67.0  -34.5
C[C@@H]1CC[C@@](N)(O)[Si@@H]1CO>>C[C@@H]1CCC(=N)[Si@@H]1CO.O  55.9  8.7
CCC(O)(O)P>>CCC(=O)P.O  44.3  5.2
C[C@@H]1ONC[C@]1(O)CF>>CC1ONC/C1=C\F.O  81.1  15.8